Calculated barriers (gas phase, electronic energies; relative to separate molecules; closed-shell steps only; machine-learned potential)

reaction, barrier (kcal/mol)
NC=C=CC1NO1 >> C#CC(N)NC=O  39.6 ± 0.5
NC=C=CC1NO1 >> NC=C=CNC=O  39.6 ± 2.1
CC1=NC2C(=S)CNN12 >> CC1=NNCC(=S)C=N1  23.8 ± 2.1
CC1=NC2C(=S)CNN12 >> CC#N.S=C1C=NNC1  50.7 ± 2.1
CC1=NC2C(=S)CNN12 >> CC1=N[C@H]2N1N1C[C@@]21S  78.5 ± 0.6
N/C=C\OCC1CN1 >> [CH2-]/[NH+]=C/CO/C=C\N  47.8 ± 0.6
CC1(N)CCCO1 >> CC(=N)CCCO  51.2 ± 0.5
CC1(N)CCCO1 >> C=C(N)CCCO  55.0 ± 0.5
CC1(N)CCCO1 >> C/C(N)=C/CCO  63.9 ± 0.5
CC1(N)CCCO1 >> CC(=O)CCCN  73.8 ± 0.5
CC1(N)CCCO1 >> CC1=CCCO1.N  76.6 ± 0.5
CC1(N)CCCO1 >> C.N=C1CCCO1  87.4 ± 0.5
CC1(N)CCCO1 >> CCCOC(C)=N  88.0 ± 0.5
C=C(CN)C1(C)CSC1 >> C=C1CNCC1(C)CS  58.3 ± 0.6
C=C(CN)C1(C)CSC1 >> CC1(C2(C)CN2)CSC1  73.1 ± 0.6
C=C(CN)C1(C)CSC1 >> C=C(CN)C(=C)CSC  101.1 ± 0.6
C=C(CN)C1(C)CSC1 >> C=CC1(C)CSC1.C=N  105.9 ± 0.6
C#CNCC=C.NC(O)C(F)=S >> C=CCN/C=C/OC(N)C(F)=S  51.6 ± 0.9
C#CNCC=C.NC(O)C(F)=S >> C#CNC[C@H](C)N[C@@H](O)C(F)=S  55.6 ± 0.8
C/C=C(C)\C(=N/C)C(C)C >> C=N/C(=C(/C)CC)C(C)C  40.5 ± 0.8
C/C=C(C)\C(=N/C)C(C)C >> C=[NH+][C-](/C(C)=C\C)C(C)C  72.0 ± 0.7
NC[C@H]1CC[C@H]1F >> F.NCC1C=CC1  64.9 ± 0.5
NC[C@H]1CC[C@H]1F >> C=CCN.C=CF  70.3 ± 2.1
NC[C@H]1CC[C@H]1F >> C=C1CCC1F.N  70.7 ± 0.5